Calculated reactions, lowest barriers found (gas phase, no zero-point energy; from a machine-learned potential, ±2 kJ/mol)

Start: CO[Si@@H]1CC=C[C@H]1C

| product | barrier (kJ/mol) | reaction energy (kJ/mol) |
|---|---|---|
| C/C=C/[C@H]1C[Si@@H]1OC | 216 | 142 |